Calculated start, saddle point and product (electronic energies, gas phase; from a machine-learned potential, ±4 kJ/mol)

C=[N+]([O-])[O-].COC(=O)C[Si](C)(C)Cl → C=[N+]([O-])O.CO/C([O-])=C/[Si](C)(C)Cl (hydrogen transfer between molecules)

Reactant (Å):
C -1.10 -0.83 -0.32
Si -1.44 -0.10 1.36
C -1.20 -1.32 2.74
C -0.55 1.50 1.62
Cl -3.49 0.32 1.38
C 0.30 -1.35 -0.40
O 1.14 -1.18 0.46
O 0.54 -2.04 -1.52
C 1.92 -2.24 -1.79
H -1.81 -1.60 -0.61
H -1.15 -0.01 -1.05
H -1.76 -2.23 2.56
H -0.14 -1.57 2.82
H -1.54 -0.89 3.69
H -0.70 2.13 0.75
H 0.52 1.30 1.71
H -0.90 2.00 2.52
H 2.39 -1.27 -1.94
H 1.96 -2.82 -2.71
H 2.41 -2.78 -0.98
C 1.32 3.03 -1.77
N 0.57 1.95 -1.79
O -0.70 2.03 -1.59
O 1.09 0.79 -2.00
H 0.83 3.97 -1.60
H 2.38 2.91 -1.94

Transition state (Å), 54 kJ/mol above it:
C -0.66 -0.76 -0.41
Si -1.15 -0.09 1.20
C -0.88 -1.24 2.65
C -0.40 1.56 1.61
Cl -3.23 0.21 1.18
C 0.59 -1.46 -0.39
O 1.51 -1.29 0.40
O 0.75 -2.35 -1.43
C 2.03 -2.94 -1.49
H -1.42 -1.22 -1.03
H -0.26 0.39 -1.28
H -1.44 -2.17 2.51
H 0.18 -1.49 2.72
H -1.21 -0.78 3.59
H -0.73 2.31 0.89
H 0.69 1.48 1.54
H -0.66 1.89 2.61
H 2.81 -2.19 -1.61
H 2.02 -3.60 -2.36
H 2.25 -3.52 -0.59
C 0.43 3.41 -1.82
N -0.36 2.37 -1.75
O -1.59 2.40 -1.47
O 0.20 1.17 -2.00
H -0.02 4.37 -1.66
H 1.47 3.23 -2.02

Product (Å), at 51 kJ/mol:
C -0.75 -0.88 -0.35
Si -1.21 -0.16 1.24
C -0.92 -1.25 2.73
C -0.46 1.51 1.58
Cl -3.29 0.16 1.23
C 0.54 -1.46 -0.37
O 1.46 -1.26 0.43
O 0.77 -2.30 -1.46
C 2.09 -2.79 -1.53
H -1.49 -1.30 -1.03
H -0.28 0.46 -1.42
H -1.51 -2.17 2.64
H 0.14 -1.52 2.76
H -1.20 -0.75 3.66
H -0.83 2.24 0.86
H 0.62 1.43 1.47
H -0.69 1.86 2.59
H 2.81 -1.98 -1.61
H 2.13 -3.41 -2.43
H 2.35 -3.39 -0.66
C 0.56 3.32 -1.76
N -0.32 2.36 -1.79
O -1.55 2.46 -1.61
O 0.19 1.12 -2.07
H 0.18 4.32 -1.61
H 1.59 3.06 -1.88

Changing bonds at start, saddle and product (Å; atoms numbered as listed): C1–H11 1.10, 1.50, 1.78; H11–O24 2.56, 1.16, 1.04


C=C/C=C(/C(=O)CC=C)[N+](=O)[O-] → C=C/C=C1/C(=O)CC2CON1O2

Reactant (Å):
O -0.18 -2.11 1.31
C -0.60 -1.28 0.54
C 0.39 -0.43 -0.21
C 1.70 -0.72 -0.17
C 2.83 -0.12 -0.88
C 3.06 1.18 -1.09
C -2.07 -1.06 0.32
C -2.53 0.29 0.82
C -1.92 0.98 1.77
N -0.12 0.62 -1.09
O -0.82 0.26 -2.03
O 0.16 1.78 -0.83
H 1.92 -1.58 0.45
H 3.58 -0.84 -1.20
H 2.39 1.95 -0.74
H 3.96 1.48 -1.60
H -2.29 -1.14 -0.75
H -2.59 -1.86 0.83
H -3.43 0.69 0.36
H -2.30 1.94 2.10
H -1.02 0.62 2.26

Transition state (Å), 123 kJ/mol above it:
O -0.15 -2.49 1.03
C -0.53 -1.47 0.51
C 0.45 -0.56 -0.16
C 1.75 -0.88 -0.25
C 2.83 -0.13 -0.88
C 2.93 1.20 -0.97
C -2.01 -1.12 0.50
C -2.31 0.34 0.29
C -1.72 1.30 1.13
N -0.09 0.67 -0.70
O -1.21 0.51 -1.30
O -0.06 1.68 0.09
H 1.99 -1.85 0.16
H 3.64 -0.74 -1.27
H 2.19 1.86 -0.55
H 3.79 1.64 -1.45
H -2.45 -1.70 -0.32
H -2.43 -1.50 1.43
H -3.21 0.60 -0.24
H -2.10 2.31 1.14
H -1.17 0.98 2.00

Product (Å), at -36 kJ/mol:
O -0.17 -2.59 0.91
C -0.53 -1.54 0.44
C 0.42 -0.58 -0.20
C 1.74 -0.87 -0.23
C 2.82 -0.08 -0.78
C 2.85 1.26 -0.89
C -1.99 -1.12 0.47
C -2.13 0.32 0.01
C -1.42 1.31 0.94
N -0.06 0.65 -0.79
O -1.40 0.46 -1.21
O -0.20 1.63 0.25
H 1.99 -1.83 0.19
H 3.69 -0.64 -1.10
H 2.04 1.88 -0.54
H 3.72 1.74 -1.31
H -2.53 -1.78 -0.21
H -2.38 -1.29 1.47
H -3.16 0.59 -0.20
H -1.97 2.25 1.06
H -1.21 0.88 1.91

Bond lengths, start to saddle to product (Å; atoms in order): C8–O11 3.32, 1.94, 1.43; C9–O12 3.42, 2.00, 1.43